Calculated reactions (gas phase, electronic energies; ±4 kJ/mol)

product, barrier (kJ/mol)

**COC(O)(CCC(C)=O)S(C)(=O)=O**
CC(=O)CCC(=O)S(C)(=O)=O.CO	198
C=S(=O)(O)C(O)(CCC(C)=O)OC	262
C=C(O)CCC(O)(OC)S(C)(=O)=O	302
C=O.CC(=O)CCC([OH2+])=S(C)(=O)[O-]	384